Isomers by computed energy, kcal/mol (gas phase, electronic energies; best shapes found; machine-learned potential)

C/C=C(\S)CCC(=O)CCl < C[C@H]1O/C(=C\Cl)CC[C@@H]1S < C=CC(S)CC/C(O)=C/Cl < C[C@@H](O)[C@@H](S)CC=C=CCl
0.0, 0.2 ± 0.7, 10.8 ± 0.7, 29.5 ± 0.7

---

C[C@H]1C[C@@H](F)O[C@@]1(C)F < CC(CC=O)C(C)(F)F < C/C(F)=C(\C)CC(O)F < C[C@@H](/C=C\F)[C@@](C)(O)F < C[C@@H](/C=C/F)[C@@](C)(O)F
0.0, 8.0 ± 0.7, 17.1 ± 0.7, 17.6 ± 0.6, 18.0 ± 0.6

---

C/C=C(CC)\C(F)=C(/C)N < C[C@H]1C([C@@]2(F)N[C@H]2C)[C@@H]1C < C[C@H]1C(=C(F)[C@H](C)N)[C@@H]1C
0.0, 19.6 ± 0.7, 22.4 ± 0.7

---

C=CCC(=O)CNC(C)=O < C=C/C=C(\O)CNC(C)=O < CC(=O)NCC1C=CCO1 < C=CC/C(O)=C/NC(C)=O < C=CCC1(O)CN=C(C)O1 < C=CCC(=O)CNC(=C)O
0.0, 2.4 ± 0.7, 3.8 ± 0.7, 6.1 ± 0.7, 6.5 ± 0.7, 26.1 ± 0.7

---

C=CCCC(=O)Cc1ccc(F)cc1 < O=C(Cc1ccc(F)cc1)CC1CC1 < O=C(/C=C1/C=CC(F)=CC1)CC1CC1 < O=C(/C=C1\C=CC(F)=CC1)CC1CC1
0.0, 5.5 ± 1.0, 31.5 ± 1.0, 33.8 ± 1.0

---

CC(=O)OCC(=O)CN[N+](=O)[O-] < CC(=O)OCC(=O)C/N=[N+](\[O-])O < CC(=O)OC1ON(O)NCC1=O < CC(=O)OCC(=O)CO[N+](=N)[O-]
0.0, 9.3 ± 0.8, 13.9 ± 0.9, 17.2 ± 0.8

---

C=C(C)O[SiH3] < CC(=O)C[SiH3] < C/C(O)=C/[SiH3] < C=C(O)C[SiH3]
0.0, 9.3 ± 0.3, 17.6 ± 0.3, 21.6 ± 0.4

---

O[C@H]1OCS[C@H]1S < OC(C=S)OCS < SCO[C@H]1O[C@H]1S
0.0, 18.7 ± 0.5, 31.8 ± 0.5

---

CC/C(C=S)=C/NC < CCC1=CSN(C)C1 < CCC(C=S)/C=N/C < C=NCC(C=S)CC < CCC(C=S)/C=N\C
0.0, 10.2 ± 0.6, 12.4 ± 0.6, 15.7 ± 0.6, 16.2 ± 0.6

---

CC(=O)CC(=O)CC(=O)[O-] < CC(=O)/C=C(\[O-])CC(=O)O < C=C([O-])C(C(C)=O)C(=O)O
0.0, 0.4 ± 0.4, 24.9 ± 0.4